[1,3] hydrogen shift, calculated barrier and reaction energy (gas phase, no zero-point energy; closed-shell steps only; from a machine-learned potential, ±0.6 kcal/mol)

barrier, reaction energy in kcal/mol
CC(O)=C=C(O)F>>C/C(O)=C\C(=O)F  31.8  -43.8
C/N=C/C(N)CSC>>CN/C=C(/N)CSC  66.3  2.1
COC(C#N)(CCC(=O)O)OC>>COC(C#N)(CC=C(O)O)OC  74.0  22.2
C=C(N)N(C)C(C)C>>C=C([NH-])[NH+](C)C(C)C  46.7  33.4
CC(O)/N=C/CCl>>CC(O)N/C=C/Cl  65.4  2.8
COCC(CC(C)=O)(OC)OC>>COCC(/C=C(/C)O)(OC)OC  72.5  6.8
COC(Cl)(CCC(C)=O)OC>>COC(Cl)(C/C=C(/C)O)OC  73.2  11.0
C/N=C(/O)C12[CH-][S+]1O2>>CNC(=O)C12[CH-][S+]1O2  32.0  -15.7
COC(CB(O)O)(NC(C)=O)OC>>C=C(O)NC(CB(O)O)(OC)OC  73.3  25.8
C/N=C1/NC=C1Cl>>CNC1=NC=C1Cl  67.4  17.5